Retro-[2+2] cycloaddition, calculated barrier (gas phase, no zero-point energy; closed-shell steps only)

(barrier; kcal/mol)
CC(C)(S)C1COC1 → C=CC(C)(C)S.C=O: 68.1 ± 0.6
O=C1ON2CCSC12Cl → ClC1=NCCS1.O=C=O: 31.5 ± 0.7
CC1CCP1[SiH3] → C/C=P/[SiH3].C=C: 60.2 ± 2.0
CC1(N=O)CO/C1=N\O → C=C(C)N=O.O=C=NO: 57.0 ± 0.7
O[C@@H]1C[C@@]12CO[C@@]2(O)F → C=O.O/C(F)=C1\CC1O: 67.8 ± 0.7
C[C@@H]1OC[C@@]1(C)C=O → C=C(C)C=O.CC=O: 52.0 ± 2.0
C=NC#CCC1OCO1 → C=NC#CCC=O.C=O: 39.6 ± 0.6
C=C[C@@]1(C#N)O[C@H](C)C1(C)C → C=CC(=O)C#N.CC=C(C)C: 60.7 ± 0.8
O=C(C(=S)Br)N1COC1 → C=NC(=O)C(=S)Br.C=O: 45.1 ± 0.6
O[C@@H]1C[C@@]12CO[C@@]2(O)F → C=C1CC1O.O=C(O)F: 59.4 ± 0.7
CCC1(Br)OCO1 → C=O.CCC(=O)Br: 39.9 ± 0.5
N=CC1(N)NCO1 → C=N.N=CC(N)=O: 39.6 ± 0.5